Calculated reaction energies (gas phase, electronic energies; products apart; closed-shell steps only)

C[O:1][C@@:2]1([SH:3])CPO[C@@H]1F>>C[OH:1].FC1OPC[C:2]1=[S:3]
broken O1–C2, S3–H4; formed O1–H4
energy change +16.2 ± 0.6 kcal/mol

CO[C@@]1(S)C[PH:1][O:2][C@@H:3]1[F:4]>>COC(S)(C[PH:1][F:4])[CH:3]=[O:2]
broken P1–O2, C3–F4; formed P1–F4
energy change +4.1 ± 0.6 kcal/mol

CO[C@:1]1([SH:2])[C@@H](F)OP[CH2:3]1>>CO[C:1]1=[CH:3]POC1F.[SH2:2]
broken C1–S2, C3–H4; formed S2–H4
energy change +17.1 ± 0.6 kcal/mol

CO[C@@:1]1([SH:2])CPO[C@@H:3]1F>>CO[C:1](CPO[CH2:3]F)=[S:2]
broken C1–C3, S2–H4; formed C3–H4
energy change +2.3 ± 0.6 kcal/mol

CO[C@@]1(S)C[PH:1][O:2][C@@H:3]1F>>COC(S)(C[PH2:1])[C:3](F)=[O:2]
broken P1–O2, C3–H4; formed P1–H4
energy change +10.4 ± 0.6 kcal/mol

C[CH:1]1[O:2][C:3](C=O)=C=C(F)[C:4]1=S>>C[CH:1]=[O:2].O=C[C:3]#CC(F)=[C:4]=S
broken C1–C4, O2–C3
energy change +15.2 ± 0.8 kcal/mol

C[CH:1]1C(=S)[C:4](F)=C=[C:3](C=O)[O:2]1>>C[C:1](C(=S)[CH:4](F)C#[C:3]C=O)=[O:2]
broken C1–H5, O2–C3; formed C4–H5
energy change -17.2 ± 0.8 kcal/mol

CC1OC([CH:1]=[O:2])=[C:3]=C(F)C1=[S:4]>>C[C@@H]1OC2=[C:3]3C(F)=C1[S:4][O:2][C@@H:1]23
formed C1–C3, O2–S4
energy change +56.4 ± 0.8 kcal/mol

C[CH:1]1[O:2]C(C=O)=C=[C:3](F)[C:4]1=S>>C[CH:1]=[C:4]=S.O=CC(C#[C:3]F)=[O:2]
broken C1–O2, C3–C4
energy change +26.6 ± 0.8 kcal/mol

CC1OC([CH:1]=O)=C=C(F)[C:2]1=S>>C[C@@H]1OC([C:1]#[O+])=C=C(F)[C@H:2]1[S-]
broken C1–H3; formed C2–H3
energy change +35.2 ± 2.1 kcal/mol

C/[N:2]=C\[CH2:1][CH:3](C)[CH3:4]>>C[CH:3]=[CH2:4].C[NH:2]C=[CH2:1]
broken C1–C3, C4–H5; formed N2–H5
energy change +25.0 ± 0.5 kcal/mol

CC(C)C/C=[N:1]\[CH3:2]>>CC(C)C/C=[NH+:1]\[CH2-:2]
broken C2–H3; formed N1–H3
energy change +29.4 ± 0.5 kcal/mol

C/N=[CH:2]\[CH2:1][CH:3](C)C>>CN=[CH2:2].C[C:3](C)=[CH2:1]
broken C1–C2, C3–H4; formed C2–H4
energy change +22.8 ± 0.5 kcal/mol

C[CH:3](C)[CH2:1]/C=N\[CH3:2]>>C(N=[CH2:2])=[CH2:1].C[CH2:3]C
broken C1–C3, C2–H4; formed C3–H4
energy change +22.2 ± 0.5 kcal/mol

CC(C)C/[CH:1]=[N:2]\C>>CC(C)C[C:1][NH:2]C
broken C1–H3; formed N2–H3
energy change +30.4 ± 0.5 kcal/mol

CC(C/[CH:1]=[N:2]\C)[CH3:3]>>C[C@H]1C[C@@H:1]([NH:2]C)[CH2:3]1
broken C3–H4; formed C1–C3, N2–H4
energy change +7.8 ± 0.5 kcal/mol

C/[N:1]=C(\COC(F)(F)F)[SH:2]>>C[NH:1]C(COC(F)(F)F)=[S:2]
broken S2–H3; formed N1–H3
energy change -18.2 ± 0.7 kcal/mol

CCC[C@@H:1]1N[C@@H:2]1C>>CCC/[CH:1]=[NH+]\[CH-:2]C
broken C1–C2
energy change +23.1 ± 0.5 kcal/mol

CCC[C@@H]1[NH:1][C@@H:2]1[CH3:3]>>CCCC([NH2:1])[CH:2]=[CH2:3]
broken N1–C2, C3–H4; formed N1–H4
energy change -7.2 ± 0.5 kcal/mol

CCC[C@@H:1]1[NH:2][C@@H:3]1C>>CCC[CH2:1]/[N:2]=[CH:3]/C
broken C1–C3, N2–H4; formed C1–H4
energy change -11.5 ± 0.5 kcal/mol

CC(/C(CCl)=C(/F)[CH3:2])=[O:1]>>C/C(=C(\CCl)C(F)=[CH2:2])[OH:1]
broken C2–H3; formed O1–H3
energy change +8.9 ± 0.6 kcal/mol

CC(/C(CCl)=[C:2](\C)F)=[O:1]>>CC1=C(CCl)[C:2](C)(F)[O:1]1
formed O1–C2
energy change +17.3 ± 0.6 kcal/mol

CC(=O)/C(=C(/F)[CH3:3])[CH2:1][Cl:2]>>CC(=O)C(C(F)=[CH2:3])=[CH2:1].[ClH:2]
broken C1–Cl2, C3–H4; formed Cl2–H4
energy change +18.9 ± 0.6 kcal/mol

C/C(F)=C(/CCl)C([CH3:1])=[O:2]>>C/C(F)=C(/CCl)C(=[CH2:1])[OH:2]
broken C1–H3; formed O2–H3
energy change +11.9 ± 0.6 kcal/mol

CC(=O)/C(CCl)=[C:1](\[CH3:2])[F:3]>>CC(=O)C(CCl)=[C:1]=[CH2:2].[FH:3]
broken C1–F3, C2–H4; formed F3–H4
energy change +25.9 ± 0.6 kcal/mol

O=[C:2](/C(CCl)=C(/F)[CH3:3])[CH3:1]>>O=[C:2]=C(CCl)C(F)=[CH2:3].[CH4:1]
broken C1–C2, C3–H4; formed C1–H4
energy change +28.3 ± 0.6 kcal/mol

CC(C)(C)/C([CH3:1])=[N:2]\C>>CC(C)(C)C(=[CH2:1])[NH:2]C
broken C1–H3; formed N2–H3
energy change -2.7 ± 0.6 kcal/mol

F[CH2:1]/C=N\[CH3:2]>>F/[CH:1]=C/N=[CH2:2].[H:3][H:4]
broken C1–H3, C2–H4; formed H3–H4
energy change +32.1 ± 0.4 kcal/mol

C/N=[CH:2]\[CH2:1][F:3]>>CN=[C:2]=[CH2:1].[FH:3]
broken C1–F3, C2–H4; formed F3–H4
energy change +12.3 ± 0.4 kcal/mol

C(=N/[CH3:2])/[CH2:1][F:3]>>C(N=[CH2:2])=[CH2:1].[FH:3]
broken C1–F3, C2–H4; formed F3–H4
energy change +7.4 ± 0.3 kcal/mol

FC/[CH:1]=N\[CH3:2]>>FC[CH2:1]N=[CH2:2]
broken C2–H3; formed C1–H3
energy change -2.4 ± 0.3 kcal/mol

C/[N:2]=C\[CH2:1][F:3]>>C[N:2](C=[CH2:1])[F:3]
broken C1–F3; formed N2–F3
energy change +40.1 ± 0.4 kcal/mol